Calculated start, saddle point and product (electronic energies, gas phase; ±0.5 kcal/mol)

CC1=[NH+]CC(=O)O1 → CC(=O)/[NH+]=C\C=O

Start (Å)
C 0.120 1.016 -1.325
C 1.503 0.606 -0.867
O 2.577 0.866 -1.238
N -0.716 0.288 -0.385
C -0.003 -0.405 0.457
C -0.509 -1.253 1.546
O 1.283 -0.291 0.266
H -0.011 2.092 -1.238
H -0.051 0.701 -2.352
H -1.724 0.305 -0.372
H -0.101 -0.885 2.487
H -1.594 -1.248 1.579
H -0.139 -2.267 1.398

Saddle point (Å), 65.2 kcal/mol above the start
C 0.206 1.306 -0.876
C 1.537 0.948 -1.168
O 2.671 1.137 -1.324
N -0.554 0.573 -0.057
C 0.059 -0.590 0.467
C -0.727 -1.429 1.403
O 1.192 -0.779 0.080
H -0.201 2.150 -1.419
H 0.761 0.388 -2.034
H -1.556 0.701 -0.048
H -0.784 -0.916 2.364
H -1.741 -1.579 1.036
H -0.228 -2.383 1.531

Product (Å), +39.6 kcal/mol from the start
C 0.131 1.238 -0.973
C 1.502 0.892 -1.531
O 2.359 1.588 -1.062
N -0.482 0.550 -0.081
C 0.007 -0.806 0.371
C -0.817 -1.393 1.452
O 0.969 -1.219 -0.184
H -0.276 2.208 -1.236
H 1.631 0.134 -2.305
H -1.319 0.933 0.351
H -0.826 -0.725 2.315
H -1.845 -1.520 1.109
H -0.399 -2.353 1.732

Bond lengths, start to saddle to product (Å; atoms in order): C1-H9 1.09, 1.58, 2.29; C2-O7 1.46, 2.16, 2.56; C2-H9 2.15, 1.29, 1.09